Easiest reactions found, calculated (electronic energies, gas phase; relative to separate molecules; from a machine-learned potential)

reaction, reaction energy, barrier (kcal/mol)
C#[N+][O-].O=C1C=C(C2CC2)C(=O)N1 -> O=C1NC(=O)[C@]2(C3CC3)C=NO[C@H]12 | -39 ± 1 | 13 ± 1
C#[N+][O-].O=C1C=C(C2CC2)C(=O)N1 -> O=C1/C=C(/C2CC2)C(=O)N/C=N\O1 | -12 ± 1 | 34 ± 1
N=C=NC[N+](=O)[O-].P -> O=[N+]([O-])C/N=C/NP | -26 ± 1 | 55 ± 1
C1=CC2(CN2)N1 -> N=C/C=C1\CN1 | -14 ± 1 | 27 ± 1
C1=CC2(CN2)N1 -> N=CC1CC1=N | -17 ± 1 | 66 ± 2
O=C1C=C(Br)C(=O)N1.c1cc[nH]c1 -> O=C1C=C(Br)C(OC2C=CCN2)=N1 | 25 ± 1 | 32 ± 1
O=C1C=C(Br)C(=O)N1.c1cc[nH]c1 -> O=C1C=C(Br)[C@](O)([C@H]2C=CN=C2)N1 | 11 ± 1 | 46 ± 1
O=C1C=C(Br)C(=O)N1.c1cc[nH]c1 -> O=C1NC(=O)[C@H](n2cccc2)[C@H]1Br | -17 ± 1 | 53 ± 1
O=C1C=C(Br)C(=O)N1.c1cc[nH]c1 -> O=C1CC(Br)(n2cccc2)C(=O)N1 | -20 ± 1 | 55 ± 1
O=C1C=C(Br)C(=O)N1.c1cc[nH]c1 -> O=C1NC2=C(Br)[C@H]1[C@H]1C=CN[C@H]1O2 | 66 ± 1 | 68 ± 1
O=C1C=C(Br)C(=O)N1.c1cc[nH]c1 -> O=C1NC2=C[C@]1(Br)[C@@H]1NC=C[C@@H]1O2 | 66 ± 1 | 68 ± 1